Easiest reactions found, calculated (gas phase, no zero-point energy; relative to separate molecules; products apart, ions in contact; closed-shell steps only; machine-learned potential)

C1=CCCPC=1.CNC(C)OF
- C/C=N/C.C1=C2OC2CCP1.F: barrier 16.9 ± 1.0 kcal/mol, ΔE -64.0 ± 0.8 kcal/mol  (loss of hydrogen fluoride)

C#CCCC(=O)OC(C)=O.C=P
- CPC=C=CCC(=O)OC(C)=O: barrier 15.2 ± 0.8 kcal/mol, ΔE -31.6 ± 0.8 kcal/mol  (addition)
- C#CC/C=C(\OPC)OC(C)=O: barrier 26.8 ± 0.8 kcal/mol, ΔE -15.2 ± 0.8 kcal/mol  (addition)
- C#CCCC(=O)OC(=C)OPC: barrier 29.0 ± 0.8 kcal/mol, ΔE -14.6 ± 0.8 kcal/mol  (addition)
- C#CCCC(=O)CPOC(C)=O: barrier 29.7 ± 0.9 kcal/mol, ΔE -34.9 ± 0.8 kcal/mol
- C#CCCC(=O)OPCC(C)=O: barrier 33.5 ± 0.9 kcal/mol, ΔE -34.6 ± 0.8 kcal/mol
- C#CC/C=C(\OCP)OC(C)=O: barrier 38.9 ± 0.9 kcal/mol, ΔE 6.7 ± 0.8 kcal/mol  (addition)
- C#CCCC(O)(OC(C)=O)P=C: barrier 40.5 ± 0.8 kcal/mol, ΔE -11.7 ± 0.8 kcal/mol  (addition)

OB(O)CF.P
- O.OB(P)CF: barrier 56.7 ± 0.4 kcal/mol, ΔE 28.7 ± 0.4 kcal/mol
- OB(CF)OP.[H][H]: barrier 75.4 ± 0.4 kcal/mol, ΔE 10.6 ± 0.4 kcal/mol
- CB(O)O.FP: barrier 76.8 ± 0.5 kcal/mol, ΔE -20.8 ± 0.4 kcal/mol
- F.OB(O)CP: barrier 77.4 ± 2.0 kcal/mol, ΔE -16.2 ± 0.4 kcal/mol

C=C(F)[C@@H](N)CO[C@](C)(N)Cl
- C=C(F)C(N)COC(C)=[NH2+].[Cl-]: barrier 19.9 ± 0.8 kcal/mol, ΔE 4.4 ± 0.8 kcal/mol  (dissociation)
- C=C(F)C(N)CO.CC(=N)Cl: barrier 59.1 ± 0.8 kcal/mol, ΔE 11.2 ± 0.8 kcal/mol
- C[C@]1(Cl)[NH2+]C[C-](F)[C@@H](N)CO1: barrier 67.8 ± 0.8 kcal/mol, ΔE 61.6 ± 0.8 kcal/mol  (ring closure (ring of 7))
- C#C[C@@H](N)CO[C@](C)(N)Cl.F: barrier 81.1 ± 0.8 kcal/mol, ΔE 28.3 ± 0.8 kcal/mol  (loss of hydrogen fluoride)

C=C/C=C/OC.CC(=O)OC(=O)CO
- C/C=C\C(CC(=O)OC(=O)CO)OC: barrier 47.7 ± 0.6 kcal/mol, ΔE -18.0 ± 0.6 kcal/mol  (addition)

CC1=CN=C2C(=O)CC12
- CC1=C2CC(=O)C2N=C1: barrier 31.9 ± 0.6 kcal/mol, ΔE 2.6 ± 0.6 kcal/mol  ([1,5] hydrogen shift)
- CC1C=NC2=C1CC2=O: barrier 34.4 ± 0.6 kcal/mol, ΔE 5.0 ± 0.6 kcal/mol  ([1,5] hydrogen shift)
- C=C1C=N[C@@H]2C(=O)C[C@H]12: barrier 78.1 ± 0.6 kcal/mol, ΔE -11.5 ± 0.6 kcal/mol  ([1,5] hydrogen shift)

C[Si](C)(C)CF.F
- C.C[Si](C)(F)CF: barrier 37.0 ± 0.5 kcal/mol, ΔE -36.7 ± 0.5 kcal/mol
- CF.C[Si](C)(C)F: barrier 40.9 ± 0.5 kcal/mol, ΔE -40.4 ± 0.5 kcal/mol

C=CCCF.CNC
- CC(CCF)N(C)C: barrier 48.9 ± 0.6 kcal/mol, ΔE -21.6 ± 0.6 kcal/mol  (addition)
- CCC(CCF)NC: barrier 84.1 ± 0.7 kcal/mol, ΔE -26.2 ± 0.6 kcal/mol
- CN(C)CCCCF: barrier 85.6 ± 0.6 kcal/mol, ΔE -21.1 ± 0.6 kcal/mol  (addition)
- CNCC(C)CCF: barrier 89.8 ± 0.6 kcal/mol, ΔE -25.8 ± 0.6 kcal/mol  (addition)